Calculated reactions, lowest barriers found (gas phase, no zero-point energy; relative to separate molecules; products in contact; ±9 kJ/mol)

C1CN2CC1N2.CN1CC1=C=N
→ C1CN2CC1[N-]2.C[N+]1=C(C=N)C1: Ea = 199 kJ/mol, ΔE = 124 kJ/mol  (hydrogen transfer between molecules)